Easiest reactions found, calculated (gas phase, no zero-point energy; products apart; closed-shell steps only)

reaction, reaction energy, barrier (eV)
CC1=NO[C@](C)(O)[C@H]1C -> CC(=O)C(C)/C(C)=N\O | 0.31 ± 0.03 | 1.91 ± 0.03
CC1=NO[C@](C)(O)[C@H]1C -> CC(=O)[C@@H](C)[C@@H](C)N=O | 1.15 ± 0.03 | 2.47 ± 0.03
CC1=NO[C@](C)(O)[C@H]1C -> Cc1noc(C)c1C.O | -0.06 ± 0.03 | 2.48 ± 0.03
CC1=NO[C@](C)(O)[C@H]1C -> C=C1ON=C(C)C1C.O | 0.88 ± 0.03 | 2.88 ± 0.03
CC1=NO[C@](C)(O)[C@H]1C -> CC(=O)C(C)/C(C)=[NH+]\[O-] | 0.74 ± 0.03 | 3.14 ± 0.03
C=C1CN(C)C/C1=N/C -> C=NC1=C(C)CN(C)C1 | -0.04 ± 0.03 | 1.56 ± 0.03
C=C1CN(C)C/C1=N/C -> C=[N+]1CC(C)=C([N-]C)C1 | 1.83 ± 0.03 | 2.17 ± 0.03
C[C@]12C[C@H]1N[C@@H](O)O2 -> C[C@]1(O)C[C@H]1NC=O | -0.52 ± 0.02 | 1.44 ± 0.03
C[C@]12C[C@H]1N[C@@H](O)O2 -> C[C@]1(OC=O)C[C@H]1N | -0.18 ± 0.02 | 1.69 ± 0.02
C[C@]12C[C@H]1N[C@@H](O)O2 -> C[C@]12C[C@H]1N=CO2.O | 0.22 ± 0.02 | 1.96 ± 0.02
C[C@]12C[C@H]1N[C@@H](O)O2 -> C=C1CC1NC(O)O | 0.89 ± 0.02 | 3.44 ± 0.02
C[C@]12C[C@H]1N[C@@H](O)O2 -> CC1=CC1NC(O)O | 1.23 ± 0.02 | 3.44 ± 0.02
C[C@]12C[C@H]1N[C@@H](O)O2 -> CC1(C)C=NC(O)O1 | -0.81 ± 0.02 | 3.59 ± 0.03
C[C@H]1OCSS[C@@H]1Br -> CC(C=S)OCSBr | 1.06 ± 0.03 | 2.27 ± 0.09
C[C@H]1OCSS[C@@H]1Br -> C/C(=C\Br)OC[SH]=S | 1.82 ± 0.02 | 2.58 ± 0.02
C[C@H]1OCSS[C@@H]1Br -> C=CC(Br)SSCO | 0.60 ± 0.02 | 3.03 ± 0.03
C[C@H]1OCSS[C@@H]1Br -> C[C@@H](OC=S)[C@H](S)Br | 0.44 ± 0.03 | 3.04 ± 0.09
C[C@H]1OCSS[C@@H]1Br -> CC(OCS)C(=S)Br | 0.83 ± 0.02 | 3.08 ± 0.09
C[C@H]1OCSS[C@@H]1Br -> CC1(CBr)OCSS1 | 0.04 ± 0.02 | 4.06 ± 0.03